[2+2] cycloaddition, calculated (gas phase, electronic energies; relative to separate molecules)

(barrier, reaction energy; kJ/mol)
C=C=C=COC.S=C=C=CS → C=C=C1[C@@H](S)C(=C=S)[C@@H]1OC: 110 ± 9, -123 ± 3
CC=C1OCO1.O=C(F)C#CCl → C[C@@H]1C2(OCO2)O[C@]1(F)C#CCl: 119 ± 4, -53 ± 4
C#[N+][O-].Clc1ccccc1 → [O-][N+]1=C[C@@H]2C=CC=C(Cl)[C@@H]21: 174 ± 9, 52 ± 3
BO.c1ccccc1 → [BH2-]1[OH+][C@@H]2C=CC=C[C@H]12: 226 ± 3, 203 ± 2